Computed activation energies (gas phase, no zero-point energy; relative to separate molecules; from a machine-learned potential)

reaction, barrier (kcal/mol)
CO[C@@H]1C=CC[C@@H]1CO >> C=O.OCC1C=CCC1  48.4 ± 0.4
CO[C@@H]1C=CC[C@@H]1CO >> CO[C@@H]1C[C@H]2C[C@@H]1CO2  64.3 ± 0.4
CO[C@@H]1C=CC[C@@H]1CO >> CO.OCC1C=CC=C1  65.4 ± 0.4
CO[C@@H]1C=CC[C@@H]1CO >> CO[C@H]1[C@@H]2CC[C@H]1OC2  66.8 ± 0.4
CO[C@@H]1C=CC[C@@H]1CO >> C=C1CC=CC1OC.O  76.1 ± 0.4
CO[C@@H]1C=CC[C@@H]1CO >> C=O.COC1C=CCC1  97.0 ± 0.4
CC#CCC=N.O=BOC(=O)F >> C/C(C(=O)F)=C(\CC=N)OB=O  42.3 ± 0.8